[1,3] hydrogen shift: 15 computed examples (gas phase, electronic energies; closed-shell steps only)

(reaction energy, barrier; kcal/mol)
C=C/C(=C(\N)OCC)C(N)S>>C=C/C(=C(\N)OCC)C([NH3+])[S-]  +16.6 ± 0.8  31.1 ± 0.8
N=C([O-])Cc1ccc(Cl)cc1>>N/C([O-])=C/c1ccc(Cl)cc1  -1.8 ± 0.8  44.6 ± 0.8
C/C(O)=[O+]\CC(C)(C)C>>CC(=O)[OH+]CC(C)(C)C  +18.7 ± 0.4  46.6 ± 0.4
C/C([O-])=C\C(=O)C[SiH3]>>C/C([O-])=C\C(O)=C\[SiH3]  +19.2 ± 0.6  46.8 ± 0.6
C=C1CCC(NN)=NO1>>C=C1CC/C(=N\N)NO1  +2.7 ± 0.6  49.3 ± 0.6
N=C1CCC(N)N1>>NC1=NC(N)CC1  -2.1 ± 0.5  50.2 ± 0.5
CCC(C)(O)/C=C(/O)C#CCl>>CCC(C)(O)CC(=O)C#CCl  -13.0 ± 0.8  58.2 ± 0.8
C/C=C(/C=C/S)CO>>C/C=C(\CO)CC=S  +3.8 ± 0.6  59.8 ± 0.6
CC/C(O)=C(\CO)CF>>CCC(=O)C(CO)CF  -11.2 ± 0.6  61.8 ± 0.7
CS(=O)(=O)C(Br)CO>>CS(=O)(O)=C(Br)CO  +45.2 ± 0.6  62.9 ± 0.6
C[C@H]1CN=C(N)C[Si@@H]1C>>C[C@H]1C[N-]C([NH3+])=C[Si@@H]1C  +44.6 ± 0.7  70.6 ± 0.6
CC(=O)CC(Br)CO>>C=C(O)CC(Br)CO  +10.7 ± 0.6  70.7 ± 0.6
CC[Si@H](N)[C@](C)(N)CO>>CC[Si@H](N)[C@](C)([NH3+])[CH-]O  +65.5 ± 0.6  72.5 ± 0.6
CC(=O)OC(Br)CO>>C=C(O)OC(Br)CO  +26.2 ± 0.6  76.0 ± 0.6
CC/C=C(C)\C(Br)=C\C(=O)Cl>>C=C(CCC)/C(Br)=C/C(=O)Cl  +1.2 ± 0.8  81.6 ± 0.8